Calculated reactions, lowest barriers found (gas phase, electronic energies; products apart)

reaction, reaction energy, barrier (kJ/mol)
NC(=O)[C@H]1C(=O)NC(=O)[C@@H]1CF>>N=C=O.O=C1NC(O)=CC1CF  186 ± 4  216 ± 4
NC(=O)[C@H]1C(=O)NC(=O)[C@@H]1CF>>NC(=O)CC(CF)C(=O)N=C=O  89 ± 4  461 ± 4
NC(=O)[C@H]1C(=O)NC(=O)[C@@H]1CF>>NC(=O)C(CCF)C(=O)N=C=O  97 ± 4  471 ± 4
CC[C@H]1C(=O)NC(=O)[C@H]1OC>>CC[C@H]1C(O)=NC(=O)[C@H]1OC  70 ± 3  228 ± 3
CC[C@H]1C(=O)NC(=O)[C@H]1OC>>CC[C@H]1C(=O)N=C(O)[C@H]1OC  73 ± 3  231 ± 3
CC[C@H]1C(=O)NC(=O)[C@H]1OC>>C=O.CCC1C=C(O)NC1=O  134 ± 3  290 ± 3
CC[C@H]1C(=O)NC(=O)[C@H]1OC>>C=C.COC1C=C(O)NC1=O  218 ± 3  293 ± 3
CC[C@H]1C(=O)NC(=O)[C@H]1OC>>CCC(C(N)=O)C(=C=O)OC  167 ± 3  362 ± 3
CC[C@H]1C(=O)NC(=O)[C@H]1OC>>CC/C=C(\OC)C(=O)NC=O  107 ± 3  383 ± 9